Lowest calculated barriers found (electronic energies, gas phase; products apart; closed-shell steps only; machine-learned potential)

Start: C#CC[C@@H]1C[C@@H]1/C=C\NC(C)=O

| product | barrier (kcal/mol) | reaction energy (kcal/mol) | kind |
|---|---|---|---|
| CC(=O)N[C@@H]1C=C=C[C@@H]2C[C@@H]2C1 | 58.2 ± 0.8 | -3.1 ± 0.8 |  |

---

Start: C[C@@H]1[C@H](O)CC(Br)=N[C@@]1(O)Cl

| product | barrier (kcal/mol) | reaction energy (kcal/mol) | kind |
|---|---|---|---|
| C[C@H]1C(O)=NC(Br)=C[C@H]1O.Cl | 30.1 ± 0.8 | 11.8 ± 0.8 | loss of hydrogen chloride |
| C[C@H]1C(=O)N=C(Br)C[C@H]1O.Cl | 34.3 ± 0.8 | 7.0 ± 0.8 | loss of hydrogen chloride |
| C[C@@H](C(=O)Cl)[C@H](O)CC(=N)Br | 42.1 ± 0.8 | 1.0 ± 0.8 |  |
| C[C@@H]1C=CC(Br)=N[C@@]1(O)Cl.O | 56.1 ± 0.8 | 11.7 ± 0.8 | loss of water |
| C=C[C@H](O)C[C@@H](Br)/N=C(/O)Cl | 86.9 ± 0.8 | 20.7 ± 0.8 |  |

---

Start: C=C/C=C\C1CC1

| product | barrier (kcal/mol) | reaction energy (kcal/mol) | kind |
|---|---|---|---|
| C/C=C\C=C1CC1 | 42.0 ± 0.3 | 7.2 ± 0.3 | [1,5] hydrogen shift |
| C=C=C/C=C/CC | 70.7 ± 0.3 | 2.3 ± 0.3 |  |